Calculated reactions and barriers (electronic energies, gas phase; relative to separate molecules; closed-shell steps only; from a machine-learned potential)

C1=NO[CH:2]=[N:3]S1.CC1([OH:1])CP1 → C[C@@]1([O:1][C@@H:2]2ON=CS[NH:3]2)CP1 (addition): broken O1–H4; formed O1–C2, H4–N3; barrier 41.0 ± 0.8 kcal/mol   ΔE = -11.1 ± 0.8 kcal/mol

C1=NS[CH:2]=[N:3]O1.CC1([OH:1])CP1 → C[C@@]1([O:1][C@@H:2]2SN=CO[NH:3]2)CP1 (addition): broken O1–H4; formed O1–C2, H4–N3; barrier 45.0 ± 0.8 kcal/mol   ΔE = -7.4 ± 0.8 kcal/mol


C=NO[CH:2]=[C:1]=C.FCC[C:3]1=C[NH:4]1 → C=NO[C@@H:2]([CH:1]=C)[C@@:3]1(CCF)C=[N:4]1 (addition): broken N4–H5; formed C1–H5, C2–C3; barrier 22.1 ± 0.9 kcal/mol   ΔE = -71.3 ± 0.8 kcal/mol


C=NCN=[C:1]=[O:2].O=[C:3]1C(F)O[BH:4]1 → C=NC/N=[C:1]1/[O:2][BH:4]OC(F)[C:3]1=O (two become one): broken C3–B4; formed C1–C3, O2–B4; barrier 19.1 ± 0.8 kcal/mol   ΔE = -51.8 ± 0.8 kcal/mol

C=NC[N:1]=[C:2]=O.O=[C:3]1C(F)O[BH:4]1 → C=NC[N:1]1[C:2](=O)[BH:4]OC(F)[C:3]1=O (two become one): broken C3–B4; formed N1–C3, C2–B4; barrier 40.9 ± 0.8 kcal/mol   ΔE = -49.2 ± 0.8 kcal/mol


C(C1=[C:2]([SiH3:3])PCC1)=[O:1] → C1=C2CCP[CH:2]2[SiH2:3][O:1]1 (rearrangement): broken Si3–H4; formed O1–Si3, C2–H4; barrier 35.4 ± 0.6 kcal/mol   ΔE = -31.1 ± 0.6 kcal/mol

C(C1=C([SiH3:2])PCC1)=[O:1] → C(=C1\CCPC1=[SiH2:2])/[OH:1] ([1,5] hydrogen shift): broken Si2–H3; formed O1–H3; barrier 41.0 ± 0.6 kcal/mol   ΔE = 24.0 ± 0.6 kcal/mol

O=CC1=[C:1]([SiH3:2])[PH:3]CC1 → O=CC1=[CH:1][P:3]([SiH3:2])CC1 (rearrangement): broken C1–Si2, P3–H4; formed C1–H4, Si2–P3; barrier 43.0 ± 2.1 kcal/mol   ΔE = -4.9 ± 0.6 kcal/mol

C1CC([CH:2]=[O:1])=C([SiH3:3])P1 → C1CC2=C(P1)[SiH2:3][O:1][CH2:2]2 (rearrangement): broken Si3–H4; formed O1–Si3, C2–H4; barrier 62.4 ± 0.6 kcal/mol   ΔE = -34.6 ± 0.6 kcal/mol

[SiH3]C1=C(C=[O:1])CC[PH:2]1 → [SiH3]C1=[P:2]CC/C1=C\[OH:1] ([1,5] hydrogen shift): broken P2–H3; formed O1–H3; barrier 68.7 ± 0.6 kcal/mol   ΔE = 1.9 ± 0.6 kcal/mol


O=C=C=[C:1]1C=C[C][NH:2]1 → O=C=C=[C:1]=CC=C=[NH:2] (ring opening): broken C1–N2; barrier 28.9 ± 2.1 kcal/mol   ΔE = -2.5 ± 0.6 kcal/mol

O=C=C=C1C=C[C:2][NH:1]1 → O=C=C=C1C=C[CH:2]=[N:1]1 ([1,2] hydrogen shift): broken N1–H3; formed C2–H3; barrier 47.8 ± 0.6 kcal/mol   ΔE = -31.5 ± 0.6 kcal/mol

O=C=[C:1]=C1C=C[C][NH:2]1 → O=C=[CH:1]C1=CC=C=[N:2]1 ([1,6] hydrogen shift): broken N2–H3; formed C1–H3; barrier 56.8 ± 2.1 kcal/mol   ΔE = 12.3 ± 2.1 kcal/mol


C[SiH:2]1CN=[CH:3]1.SC1CC[NH:1]O1 → C[Si@@H:2](CN=[CH2:3])[N:1]1CC[C@@H](S)O1 (two become one): broken N1–H4, Si2–C3; formed N1–Si2, H4–C3; barrier 22.4 ± 0.8 kcal/mol   ΔE = -35.3 ± 0.8 kcal/mol

C[SiH:2]1C=N[CH2:3]1.SC1CC[NH:1]O1 → C[SiH:2](/C=N\[CH2-:3])[NH+:1]1CCC(S)O1 (two become one): broken Si2–C3; formed N1–Si2; barrier 37.2 ± 0.8 kcal/mol   ΔE = 10.0 ± 0.8 kcal/mol

C1CC([SH:1])ON1.C[SiH:2]1CN=[CH:3]1 → C[Si@@H:2](CN=[CH2:3])[S:1][C@@H]1CCNO1 (two become one): broken S1–H4, Si2–C3; formed S1–Si2, H4–C3; barrier 40.2 ± 0.8 kcal/mol   ΔE = -41.0 ± 0.8 kcal/mol